Computed reactions, easiest found (gas phase, electronic energies; reactants and products apart; closed-shell steps only; from a machine-learned potential)

From C[C@@H]1CC[C@@H](CO)NC1

| product | barrier (kcal/mol) | reaction energy (kcal/mol) | kind |
|---|---|---|---|
| CC(CN)CC/C=C/O | 78.5 ± 0.6 | 17.2 ± 0.6 |  |
| C[C-]1CCC(CO)[NH2+]C1 | 80.5 ± 0.6 | 72.2 ± 0.6 | hydrogen shift |
| CCC(C)CN/C=C/O | 115.0 ± 0.6 | 22.0 ± 0.6 |  |
| CCC(C)C/N=C\CO | 116.6 ± 0.7 | 21.4 ± 0.6 |  |

* * *

From C=C(C)/N=C(\S)CC

| product | barrier (kcal/mol) | reaction energy (kcal/mol) | kind |
|---|---|---|---|
| CCC(=S)N=C(C)C | 21.4 ± 0.6 | -6.2 ± 0.6 | [1,5] hydrogen shift |
| C.C=C=NC(=S)CC | 69.0 ± 0.6 | 28.9 ± 0.6 | loss of methane |
| C=C(C)N/C(S)=C\C | 69.6 ± 0.6 | 8.8 ± 0.6 | [1,3] hydrogen shift |
| CC(C)=NC1(S)CC1 | 69.7 ± 0.6 | 14.3 ± 0.6 |  |

* * *

From N[C@@H]1B[SiH2]OC[C@@H]1Cl

| product | barrier (kcal/mol) | reaction energy (kcal/mol) | kind |
|---|---|---|---|
| [NH2+]=CC1CO[SiH2][BH-]1Cl | 12.6 ± 0.6 | -29.4 ± 0.6 |  |

* * *

From [BH3-][n+]1ccccc1C(C)(C)C

| product | barrier (kcal/mol) | reaction energy (kcal/mol) | kind |
|---|---|---|---|
| BN1CC=CC=C1C(C)(C)C | 38.4 ± 0.8 | -0.6 ± 0.8 | [1,3] hydrogen shift |

* * *

From C#CNC/C(S)=C/NO

| product | barrier (kcal/mol) | reaction energy (kcal/mol) | kind |
|---|---|---|---|
| C=C1NC/C(=C/NO)S1 | 26.1 ± 0.6 | -37.6 ± 0.6 |  |
| C#CNCC(=S)C=N.O | 28.0 ± 0.6 | -26.8 ± 0.6 | loss of water |
| ON/C=C1/CN[C]CS1 | 30.3 ± 0.6 | -6.2 ± 0.6 |  |
| C#CNCC(S)=C=N.O | 72.4 ± 0.7 | -17.1 ± 0.6 | loss of water |

* * *

From CC/C(S)=C/C(F)C=O

| product | barrier (kcal/mol) | reaction energy (kcal/mol) | kind |
|---|---|---|---|
| CCC(=S)/C=C/C=O.F | 33.4 ± 0.6 | 3.5 ± 0.6 | loss of hydrogen fluoride |
| CCC(=S)/C=C\C=O.F | 34.4 ± 0.7 | 8.4 ± 0.6 | loss of hydrogen fluoride |
| CCC1=C[C@@H](F)[C@H](O)S1 | 36.2 ± 0.7 | -13.1 ± 0.6 |  |
| C=O.CCC(=S)/C=C/F | 52.2 ± 0.6 | 25.0 ± 0.6 | loss of formaldehyde |
| C/C=C(/S)[C@@H]1[C@H](O)[C@H]1F | 53.6 ± 0.6 | 19.9 ± 0.6 |  |
| CCC(=S)CC(F)C=O | 55.2 ± 0.6 | -2.6 ± 0.6 |  |
| CC/C(S)=C/C(F)=C\O | 75.1 ± 0.6 | 7.0 ± 0.6 | [1,3] hydrogen shift |

* * *

From C#CC(O)C1=[S+][BH2-]1

| product | barrier (kcal/mol) | reaction energy (kcal/mol) | kind |
|---|---|---|---|
| Bc1sccc1O | 31.6 ± 0.5 | -66.2 ± 0.5 |  |
| OC1C=CBC1=S | 57.2 ± 0.5 | -42.7 ± 0.5 |  |
| OC=C=CC1=[S+][BH2-]1 | 68.1 ± 0.5 | -8.6 ± 0.5 | [1,3] shift of a group |
| C=C1OC1C1=[S+][BH2-]1 | 79.2 ± 0.5 | 1.4 ± 0.5 |  |

* * *

From C#CCC(Cl)CN

| product | barrier (kcal/mol) | reaction energy (kcal/mol) | kind |
|---|---|---|---|
| C#C/C=C/CN.Cl | 55.5 ± 0.5 | 18.7 ± 0.5 | loss of hydrogen chloride |
| C#C/C=C\CN.Cl | 57.2 ± 0.5 | 18.5 ± 0.5 | loss of hydrogen chloride |
| C#CC/C=C\N.Cl | 63.9 ± 0.5 | 15.8 ± 0.5 | loss of hydrogen chloride |
| C#CC[C-](Cl)C[NH3+] | 69.0 ± 0.5 | 63.0 ± 0.5 | [1,3] hydrogen shift |
| C#CC(Cl)CCN | 79.3 ± 0.5 | 5.6 ± 0.5 |  |
| C=C1CC(Cl)CN1 | 80.7 ± 0.5 | -27.8 ± 0.5 |  |
| C#CCCCl.C=N | 107.8 ± 0.5 | 25.1 ± 0.5 |  |

* * *

From CC(=C=O)C(=O)S

| product | barrier (kcal/mol) | reaction energy (kcal/mol) | kind |
|---|---|---|---|
| CC1=C(S)OC1=O | 19.4 ± 0.5 | 18.2 ± 0.5 | ring closure (ring of 4) |
| CC(=C=O)C(O)=S | 29.0 ± 0.5 | -0.6 ± 0.5 | [1,3] hydrogen shift |
| O=C1C/C1=C(\O)S | 63.3 ± 0.6 | 45.9 ± 0.5 |  |

* * *

From CC1=C(S)CO1.COCC(S)Br

| product | barrier (kcal/mol) | reaction energy (kcal/mol) | kind |
|---|---|---|---|
| COCC(Br)S/C(C)=C(/S)CO | 49.1 ± 0.8 | -34.6 ± 0.8 |  |

* * *

From COC1=C(Cl)C(C)N1

| product | barrier (kcal/mol) | reaction energy (kcal/mol) | kind |
|---|---|---|---|
| C/C=C(\Cl)C(=N)OC | 26.4 ± 0.6 | -27.4 ± 0.6 | ring opening |
| CO[C@@H]1N2[C@H](C)[C@@]12Cl | 75.3 ± 0.6 | 18.0 ± 0.6 |  |

* * *

From NC1=C(Cl)COC1

| product | barrier (kcal/mol) | reaction energy (kcal/mol) | kind |
|---|---|---|---|
| C=C(Cl)C(=[NH2+])C[O-] | 55.7 ± 0.5 | 47.7 ± 0.5 | ring opening |
| C=C(N)C1(Cl)CO1 | 74.3 ± 2.1 | 18.2 ± 0.5 | [1,3] shift of a group |
| N[C@@H]1[C@@H]2OC[C@]12Cl | 84.0 ± 0.5 | 37.9 ± 0.5 |  |
| N=C1COC=C1Cl.[H][H] | 93.7 ± 0.5 | 29.7 ± 0.5 | loss of hydrogen |